Calculated reactions and barriers (gas phase, electronic energies; relative to separate molecules; closed-shell steps only; from a machine-learned potential, ±0.7 kcal/mol)

reactant: C[PH:3]CCF.NN[C:1](=S)[NH2:2]
product: C[P:3](CCF)[NH2+:2][CH:1]([S-])NN
bonds: broken P3–H4; formed C1–H4, N2–P3
barrier: 60.7 kcal/mol
reaction energy: 15.1 kcal/mol

reactant: CPC[CH2:3]F.NN[C:1](N)=[S:2]
product: CPC[C@@H:3](F)[C@@:1](N)(NN)[SH:2]
bonds: broken C3–H4; formed C1–C3, S2–H4
barrier: 70.5 kcal/mol
reaction energy: 3.8 kcal/mol